Calculated start, saddle point and product (electronic energies, gas phase; ±0.6 kcal/mol)

CN(C)C(N)CON → CNC.N=CCON (loss of dimethylamine)

21
reactant, positions in Å
C 1.42 0.48 1.96
N 0.89 0.55 0.61
C -0.05 1.66 0.52
C 0.33 -0.73 0.21
N 1.43 -1.68 0.17
C -0.40 -0.66 -1.12
O -1.73 -0.21 -0.91
N -2.41 -0.23 -2.18
H 2.11 -0.34 2.05
H 1.93 1.42 2.19
H 0.61 0.35 2.70
H -0.38 1.80 -0.51
H 0.46 2.56 0.84
H -0.93 1.51 1.15
H -0.39 -1.10 0.96
H 1.10 -2.60 -0.08
H 2.09 -1.39 -0.55
H -0.43 -1.66 -1.56
H 0.13 0.00 -1.81
H -3.24 -0.78 -2.00
H -2.73 0.73 -2.30

21
transition state, 51.2 kcal/mol above the reactant
C 1.20 0.46 2.01
N 0.98 0.40 0.56
C 0.41 1.63 0.02
C 0.40 -0.98 0.14
N 1.66 -1.57 -0.19
C -0.61 -0.90 -0.98
O -1.80 -0.29 -0.50
N -2.76 -0.28 -1.56
H 1.66 -0.47 2.32
H 1.86 1.29 2.24
H 0.25 0.60 2.53
H 0.35 1.57 -1.06
H 1.07 2.46 0.30
H -0.58 1.80 0.43
H -0.11 -1.37 1.04
H 1.61 -2.11 -1.04
H 1.90 -0.10 0.02
H -0.82 -1.92 -1.31
H -0.21 -0.34 -1.83
H -3.52 -0.85 -1.22
H -3.11 0.67 -1.56

21
product, 14.7 kcal/mol relative to the reactant
C 1.48 1.08 1.73
N 1.20 1.20 0.30
C 0.05 2.05 0.06
C 0.23 -2.14 0.20
N 0.74 -3.30 0.23
C -0.49 -1.52 -0.96
O -1.65 -0.88 -0.44
N -2.29 -0.20 -1.52
H 2.35 0.46 1.88
H 1.64 2.05 2.22
H 0.63 0.61 2.22
H -0.09 2.17 -1.02
H 0.13 3.04 0.51
H -0.84 1.56 0.46
H 0.35 -1.50 1.07
H 0.56 -3.79 -0.64
H 2.01 1.58 -0.16
H -0.77 -2.28 -1.69
H 0.15 -0.78 -1.43
H -3.26 -0.50 -1.45
H -2.29 0.78 -1.23

Changing bonds at start, saddle and product (Å; atoms numbered as listed): N2–C4 1.46, 1.55, 3.47; N5–H17 1.01, 1.50, 5.06; N2–H17 2.55, 1.17, 1.01


C=CC1(C(C)=S)CO1 → C=C[C@]12OC[C@@]1(C)S2

16
reactant, positions in Å
C -1.36 -1.61 0.71
C -1.23 -0.29 0.78
C -0.02 0.48 0.40
C 1.03 -0.26 -0.39
C 0.76 -0.33 -1.86
S 2.31 -0.92 0.34
C 0.35 1.66 1.17
O -0.30 1.80 -0.11
H -2.27 -2.09 1.02
H -0.55 -2.24 0.35
H -2.04 0.33 1.14
H 0.75 0.68 -2.27
H -0.23 -0.76 -2.03
H 1.52 -0.93 -2.36
H -0.25 1.95 2.02
H 1.39 1.96 1.19

16
transition state, 41.8 kcal/mol above the reactant
C -1.60 -1.68 1.32
C -1.64 -0.44 0.80
C -0.60 0.19 0.05
C 0.74 -0.22 -0.35
C 1.16 0.19 -1.76
S 1.55 -1.53 0.37
C 0.66 1.41 0.48
O -0.64 1.57 -0.05
H -2.48 -2.09 1.78
H -0.68 -2.25 1.30
H -2.53 0.18 0.91
H 0.64 1.08 -2.11
H 0.93 -0.64 -2.42
H 2.23 0.34 -1.77
H 0.70 1.31 1.56
H 1.43 1.99 -0.01

16
product, -0.7 kcal/mol relative to the reactant
C -1.94 -1.77 0.47
C -1.64 -0.47 0.47
C -0.31 0.08 0.78
C 0.92 0.25 -0.04
C 1.20 -0.13 -1.45
S 1.10 -0.95 1.32
C 0.95 1.67 0.54
O -0.25 1.39 1.32
H -2.93 -2.10 0.18
H -1.22 -2.51 0.77
H -2.37 0.28 0.20
H 0.77 0.60 -2.13
H 0.76 -1.11 -1.66
H 2.27 -0.19 -1.64
H 1.80 1.94 1.17
H 0.74 2.43 -0.20

Changing bonds at start, saddle and product (Å; atoms numbered as listed): C3–C7 1.46, 1.80, 2.04; C3–S6 2.72, 2.77, 1.83; C4–C7 2.56, 1.83, 1.53